Lowest calculated barriers found (electronic energies, gas phase; reactants and products apart; closed-shell steps only)

# C#C/C=C\C.c1cc[nH]c1
* C[C@H]1C=C=C[C@@H]2NC=C[C@H]12, ΔE 7.9 ± 0.7 kcal/mol   activation energy 38.8 ± 0.7 kcal/mol  ([4+2] cycloaddition)
* C[C@H]1C=C=C[C@H]2C=CN[C@H]21, ΔE 8.6 ± 0.7 kcal/mol   activation energy 41.1 ± 0.7 kcal/mol  ([4+2] cycloaddition)
* C=C=CC(C)c1cc[nH]c1, ΔE -22.0 ± 0.7 kcal/mol   activation energy 57.6 ± 0.7 kcal/mol  (addition)
# CC(C)(CF)C1CCO1
* C=CC(C)(C)CF.C=O, ΔE 13.0 ± 0.6 kcal/mol   activation energy 63.4 ± 0.6 kcal/mol  (retro-[2+2] cycloaddition)
* C=C.CC(C)(C=O)CF, ΔE 7.9 ± 0.6 kcal/mol   activation energy 64.2 ± 0.6 kcal/mol  (retro-[2+2] cycloaddition)
* CC(C)(/C=C/CO)CF, ΔE -7.0 ± 0.6 kcal/mol   activation energy 88.3 ± 0.6 kcal/mol
* C=C(C)C1CCO1.CF, ΔE 27.3 ± 0.6 kcal/mol   activation energy 94.0 ± 2.1 kcal/mol  (loss of fluoromethane)
# C=C/C=C\OC.CS
* COC/C=C\CSC, ΔE -16.1 ± 0.6 kcal/mol   activation energy 38.5 ± 0.6 kcal/mol  (addition)
* C=CCC(OC)SC, ΔE -17.8 ± 0.6 kcal/mol   activation energy 39.9 ± 0.6 kcal/mol  (addition)
* COC/C=C/CSC, ΔE -17.6 ± 0.6 kcal/mol   activation energy 54.1 ± 0.6 kcal/mol  (addition)
* COC/C=C\CCS, ΔE -17.6 ± 0.6 kcal/mol   activation energy 59.0 ± 2.1 kcal/mol  (addition)
# C=C1C[C@H](C)SC[C@@H]1CP
* C=CCC(=C)C(CP)CS, ΔE 24.3 ± 0.7 kcal/mol   activation energy 78.3 ± 2.1 kcal/mol
* CPCC1=CCSC(C)C1, ΔE -5.1 ± 0.7 kcal/mol   activation energy 82.3 ± 0.7 kcal/mol
* C[C@H]1C[C@]2(C)PC[C@H]2CS1, ΔE 1.8 ± 0.7 kcal/mol   activation energy 84.1 ± 0.8 kcal/mol
* C[C@@]12C[C@@H](C1)SC[C@@H]2CP, ΔE 9.7 ± 0.7 kcal/mol   activation energy 104.5 ± 0.7 kcal/mol
# C=C/C=C/Cl.c1ccoc1
* Cl/C=C/[C@H]1C[C@H]2C=C[C@@H]1O2, ΔE -9.5 ± 0.7 kcal/mol   activation energy 23.7 ± 0.8 kcal/mol  ([4+2] cycloaddition)
* Cl/C=C/[C@H]1C[C@@H]2C=C[C@H]1O2, ΔE -9.7 ± 0.7 kcal/mol   activation energy 25.4 ± 0.7 kcal/mol  ([4+2] cycloaddition)
* C=C[C@H]1[C@H](Cl)[C@H]2C=C[C@@H]1O2, ΔE -9.4 ± 0.7 kcal/mol   activation energy 25.8 ± 0.7 kcal/mol  ([4+2] cycloaddition)
* ClC/C=C\Cc1ccoc1, ΔE -21.0 ± 0.7 kcal/mol   activation energy 44.9 ± 2.1 kcal/mol  (addition)
* ClC=C=CCC1CC=CO1, ΔE 8.2 ± 0.7 kcal/mol   activation energy 49.2 ± 0.7 kcal/mol  (addition)
* C=C/C(=C/Cl)C1C=CCO1, ΔE -1.1 ± 0.7 kcal/mol   activation energy 57.0 ± 0.7 kcal/mol  (addition)
* ClC/C=C/Cc1ccoc1, ΔE -22.7 ± 0.7 kcal/mol   activation energy 72.9 ± 0.8 kcal/mol  (addition)
# C=C/C=C/[SiH3].C=CC(=C)C
* C=C[C@]1(C)CC=C[C@@H]([SiH3])C1, ΔE -36.2 ± 0.7 kcal/mol   activation energy 27.3 ± 0.7 kcal/mol  ([4+2] cycloaddition)
* C=C/C=C/[SiH2]C/C(C)=C\C, ΔE -30.8 ± 0.7 kcal/mol   activation energy 37.1 ± 0.7 kcal/mol  (addition)
* C=C/C=C/[SiH2]CC=C(C)C, ΔE -30.8 ± 0.7 kcal/mol   activation energy 37.9 ± 0.7 kcal/mol  (addition)